Calculated reactions, lowest barriers found (gas phase, no zero-point energy; products apart, ions in contact)

reaction, reaction energy, barrier (kcal/mol)
CC[C@@H](O)[C@]1(Br)CCN1>>CCC(O)C1=[NH+]CC1.[Br-],+11.0 ± 0.7,20.3 ± 0.7
CC[C@@H](O)[C@]1(Br)CCN1>>C=C.CCC(O)C(=N)Br,+14.9 ± 0.6,66.2 ± 2.1